Isomers, calculated energies in eV (gas phase, no zero-point energy; best shapes found; from a machine-learned potential)

| isomer | energy |
|---|---|
| CC1(F)NCNC1=N | 0.00 |
| C/C(=N\CF)C(=N)N | 0.26 ± 0.02 |
| C=NC(C)(F)C(=N)N | 0.29 ± 0.02 |

| isomer | energy |
|---|---|
| CC1CN=C(C(N)=O)N1CBr | 0.00 |
| CC1CN(N)C(=C=O)N1CBr | 3.24 ± 0.03 |
| C=CCN(N)C(=C=O)NCBr | 3.88 ± 0.03 |
| CC(CN(N)C#CO)/N=C\Br | 4.67 ± 0.03 |
| CC(CN=[NH2+])N(C#C[O-])CBr | 5.18 ± 0.09 |

| isomer | energy |
|---|---|
| CCC1=NC(=O)NC(N)C1 | 0.00 |
| CC/C(CC=N)=N/C(N)=O | 0.36 ± 0.03 |
| CCC1=NC(O)=NC(N)C1 | 0.40 ± 0.03 |
| CCC(=N)CC(N)N=C=O | 0.46 ± 0.03 |
| CC/C(=C/C(N)N)N=C=O | 0.72 ± 0.03 |

| isomer | energy |
|---|---|
| CC1=NC=NC1C | 0.00 |
| CC1(C)C=NC=N1 | 0.16 ± 0.02 |
| CC1=NCN=CC1 | 0.33 ± 0.02 |
| CC1CC=NC=N1 | 0.41 ± 0.02 |
| C[C@]12C[C@H]1N=CN2 | 0.77 ± 0.02 |
| [CH]/N=C\CC(C)=N | 2.42 ± 0.02 |

| isomer | energy |
|---|---|
| C/C(=N\N=C/N)SN | 0.00 |
| C=N/N=C(\CN)SN | 0.75 ± 0.03 |
| C=C(N/N=C/N)SN | 0.78 ± 0.03 |
| C=C(/N=N/CN)SN | 1.25 ± 0.03 |
| NCN1CC(SN)=N1 | 1.38 ± 0.03 |

| isomer | energy |
|---|---|
| O=CC1(C(=O)Cl)NS1 | 0.00 |
| O=C(Cl)C(=S)C1NO1 | 1.69 ± 0.03 |
| O=C1S[C@]1(Cl)[C@@H]1NO1 | 2.00 ± 0.03 |